Computed reactant, transition state and product (gas phase, no zero-point energy; ±4 kJ/mol)

C=[N+]([O-])[O-].ClC/C=C/c1cccs1 → C=CC(O[N+](=C)[O-])c1cccs1.[Cl-]

Start (Å)
C -1.37 -0.76 -0.42
C -0.88 -0.61 0.82
C -1.07 -1.64 1.86
Cl -2.19 -1.06 3.18
C -1.08 0.15 -1.51
C -0.04 1.05 -1.61
C -0.08 1.77 -2.83
C -1.12 1.41 -3.65
S -2.08 0.19 -2.92
H -1.99 -1.63 -0.65
H -0.27 0.25 1.07
H -0.13 -1.86 2.36
H -1.53 -2.55 1.47
H 0.72 1.15 -0.84
H 0.65 2.52 -3.11
H -1.37 1.80 -4.62
C 2.39 -0.34 2.53
N 2.13 0.14 1.33
O 1.62 1.32 1.20
O 2.33 -0.56 0.28
H 2.84 -1.31 2.59
H 2.21 0.31 3.37

Saddle point (Å), 83 kJ/mol above the start
C -0.64 -0.47 -0.15
C -0.66 -0.04 1.18
C -0.85 -0.95 2.20
Cl -3.25 -1.10 2.91
C -0.58 0.48 -1.25
C 0.12 1.65 -1.33
C -0.07 2.32 -2.57
C -0.91 1.64 -3.41
S -1.46 0.19 -2.70
H -1.09 -1.43 -0.36
H -0.45 0.99 1.41
H -0.70 -0.69 3.23
H -0.97 -2.00 1.98
H 0.80 1.96 -0.55
H 0.40 3.25 -2.83
H -1.23 1.92 -4.40
C 1.90 -1.74 1.67
N 1.85 -0.95 0.61
O 2.33 0.21 0.59
O 1.14 -1.37 -0.41
H 1.47 -2.72 1.58
H 2.50 -1.40 2.50

Product (Å), -35 kJ/mol from the start
C 0.03 -0.24 0.15
C -0.55 0.54 1.30
C -1.47 0.01 2.10
Cl -1.47 -3.31 0.59
C -0.22 0.44 -1.16
C 0.48 1.47 -1.74
C -0.09 1.90 -2.96
C -1.22 1.19 -3.29
S -1.57 -0.01 -2.12
H -0.40 -1.25 0.14
H -0.18 1.55 1.43
H -1.90 0.59 2.91
H -1.81 -1.01 1.94
H 1.37 1.87 -1.29
H 0.31 2.69 -3.58
H -1.84 1.30 -4.16
C 1.46 -1.96 1.85
N 1.94 -0.82 1.47
O 2.81 -0.11 2.02
O 1.48 -0.29 0.24
H 0.69 -2.47 1.28
H 1.83 -2.32 2.80

Bond lengths, start to saddle to product (Å; atoms in order): C3–Cl4 1.82, 2.51, 3.65; C1–O20 3.77, 2.01, 1.45